Isomers by computed energy, kJ/mol (electronic energies, gas phase; best shapes found)

isomer,energy
CC1CC(=O)C=C([O-])O1,0
C=CCC(=O)CC(=O)[O-],44 ± 2
C=CCC(=O)/C=C(\[O-])O,59 ± 2
C=C/C=C(\[O-])CC(=O)O,64 ± 2
C=CCC(=O)OC(=C)[O-],121 ± 2

isomer,energy
O=C(/C=C(/[O-])O)c1ccco1,0
O=C([O-])CC(=O)c1ccco1,38 ± 2
O=C1CC(=O)/C(=C\C=C/[O-])O1,51 ± 2
C=C([O-])OC(=O)c1ccco1,129 ± 2
O=C1CC([O-])=C2OC=CC2O1,153 ± 2

isomer,energy
C#CCC(=O)CC(=O)[O-],0
C#CCC(=O)/C=C(\[O-])O,12 ± 2
C#C/C=C(\[O-])CC(=O)O,19 ± 2
C#CCC(=O)OC(=C)[O-],78 ± 2
O=C1C[C-]=COC(=O)C1,101 ± 2

isomer,energy
CC1=CC(C)(C)COC1,0
C/C(C=O)=C/C(C)(C)C,12 ± 2
C=C(C)CC(C)(C)C=O,16 ± 2

isomer,energy
CC(=O)CC=C=O,0
C/C(O)=C/C=C=O,32 ± 1
C/C(O)=C\C=C=O,40 ± 1
CC1(O)C=CC1=O,59 ± 1
C[C@]12O[C@H]1CC2=O,112 ± 1
C[C@]12O[C@H]1C=C2O,225 ± 1

isomer,energy
CC[C@H]1C[C@H](F)CS1,0
CC[C@@H]1SCC[C@H]1F,1 ± 2
C/C=C/CC(F)CS,77 ± 2
CC/C=C/C(F)CS,80 ± 2
CC/C=C\C(F)CS,92 ± 2